Calculated start, saddle point and product (gas phase, electronic energies; ±2 kJ/mol)

C=CC=C(C)C → C=C(C)/C=C\C ([1,5] hydrogen shift)

16
reactant, positions in Å
C -2.1 -1.3 -0.0
C -0.9 -1.5 -0.7
C 0.4 -1.0 -0.4
C 0.7 0.3 0.0
C -0.4 1.4 0.2
C 2.1 0.7 0.4
H -2.1 -0.7 0.9
H -3.0 -1.8 -0.3
H -1.0 -2.2 -1.5
H 1.2 -1.7 -0.5
H -0.6 1.5 1.2
H -1.3 1.1 -0.3
H 0.0 2.3 -0.2
H 2.4 1.5 -0.3
H 2.1 1.0 1.4
H 2.8 -0.2 0.2

16
transition state, 158 kJ/mol above the reactant
C -2.0 -0.7 -0.2
C -0.8 -1.6 -0.3
C 0.4 -1.1 0.0
C 0.7 0.2 0.3
C -0.3 1.1 0.5
C 2.1 0.7 -0.0
H -2.3 -0.5 0.8
H -2.8 -1.0 -0.9
H -0.9 -2.4 -1.0
H 1.3 -1.8 -0.2
H -1.0 1.0 1.3
H -1.3 0.5 -0.3
H -0.1 2.2 0.3
H 2.0 1.6 -0.7
H 2.6 1.1 0.9
H 2.7 -0.0 -0.4

16
product, 1 kJ/mol relative to the reactant
C -2.1 -0.5 -0.4
C -0.9 -1.4 -0.4
C 0.3 -1.0 -0.1
C 0.8 0.3 0.3
C 0.2 1.1 1.2
C 2.1 0.8 -0.3
H -2.7 -0.7 0.5
H -2.7 -0.8 -1.3
H -1.1 -2.4 -0.6
H 1.1 -1.8 -0.2
H -0.7 0.7 1.7
H -1.9 0.5 -0.4
H 0.5 2.0 1.5
H 2.0 0.8 -1.4
H 2.4 1.7 0.1
H 2.9 0.0 -0.1

Changing bonds at start, saddle and product (Å; atoms numbered as listed): C5–H12 1.09, 1.42, 2.67; C1–H12 2.61, 1.41, 1.09


C=C=C1C=CC1(CO)N=S → OCC1=N\SCC#C/C=C\1 ([3,3] sigmatropic shift)

17
reactant, positions in Å
C 0.5 1.2 2.9
C 0.4 1.1 1.6
C 0.2 1.0 0.3
C 0.6 1.7 -1.0
C 0.0 0.7 -1.8
C -0.4 -0.2 -0.6
C 0.4 -1.5 -0.5
O 0.1 -2.4 -1.6
N -1.8 -0.1 -0.4
S -2.6 -1.5 -0.1
H 1.3 0.8 3.4
H -0.3 1.7 3.4
H 1.0 2.6 -1.2
H -0.1 0.6 -2.8
H 1.4 -1.3 -0.5
H 0.1 -2.0 0.5
H -0.8 -2.7 -1.4

17
transition state, 36 kJ/mol above the reactant
C -0.5 0.5 2.6
C 0.3 1.0 1.6
C 0.5 1.1 0.3
C 0.8 1.8 -0.9
C 0.2 0.9 -1.7
C -0.2 -0.1 -0.7
C 0.6 -1.3 -0.6
O 0.2 -2.2 -1.7
N -1.6 -0.0 -0.2
S -1.9 -0.9 1.1
H -0.1 -0.2 3.3
H -1.4 1.1 2.9
H 1.4 2.7 -1.1
H 0.0 0.9 -2.8
H 1.6 -1.1 -0.7
H 0.5 -1.8 0.4
H -0.6 -2.5 -1.5

17
product, -110 kJ/mol relative to the reactant
C -0.5 1.2 2.8
C 0.0 1.9 1.7
C 0.4 1.9 0.6
C 0.9 1.7 -0.7
C 0.7 0.4 -1.2
C 0.0 -0.7 -0.5
C -0.1 -2.0 -1.3
O -0.1 -1.9 -2.7
N -0.4 -0.7 0.7
S -0.9 -0.6 2.2
H 0.1 1.1 3.7
H -1.5 1.6 3.2
H 1.4 2.4 -1.3
H 1.0 0.2 -2.2
H 0.8 -2.6 -1.0
H -0.9 -2.6 -0.9
H -0.9 -1.4 -2.9

Bond lengths, start to saddle to product (Å; atoms in order): C3–C6 1.55, 1.72, 2.88; C1–S10 5.05, 2.45, 1.90


CCN=C=C(Cl)CF → C=C.N#CC(Cl)CF (loss of ethylene)

15
reactant, positions in Å
C -2.0 -0.4 0.0
C -1.7 0.9 0.7
N -0.4 1.4 0.4
C 0.5 0.8 -0.1
C 1.5 0.2 -0.7
Cl 1.7 0.4 -2.5
C 2.5 -0.7 -0.0
F 2.2 -2.0 -0.3
H -1.9 -0.4 -1.0
H -1.3 -1.2 0.4
H -3.0 -0.8 0.3
H -2.4 1.7 0.3
H -1.9 0.9 1.7
H 2.4 -0.5 1.1
H 3.5 -0.5 -0.3

15
transition state, 168 kJ/mol above the reactant
C -1.5 -0.0 0.6
C -1.5 1.4 0.3
N 0.2 1.9 -0.9
C 0.7 0.8 -1.0
C 0.9 -0.5 -0.8
Cl 0.5 -1.6 -2.1
C 2.0 -1.0 0.1
F 1.5 -2.1 0.8
H -2.2 -0.7 0.1
H -0.4 -0.4 0.1
H -1.3 -0.2 1.7
H -2.2 1.7 -0.5
H -1.3 2.1 1.0
H 2.2 -0.2 0.8
H 2.8 -1.3 -0.5

15
product, -12 kJ/mol relative to the reactant
C -2.3 -0.0 1.2
C -2.0 1.1 0.7
N 0.9 2.1 -1.4
C 0.9 0.9 -1.2
C 0.9 -0.5 -0.8
Cl 0.7 -1.5 -2.3
C 2.2 -0.8 -0.1
F 2.1 -2.1 0.4
H -2.8 -0.8 0.6
H 0.0 -0.7 -0.2
H -2.0 -0.3 2.2
H -2.2 1.4 -0.4
H -1.4 1.9 1.2
H 2.3 -0.2 0.7
H 3.0 -0.8 -0.8

Changing bonds at start, saddle and product (Å; atoms numbered as listed): C1–H10 1.09, 1.26, 2.75; C2–N3 1.47, 2.14, 3.69; C5–H10 3.35, 1.56, 1.09